Loss of hydrogen bromide, calculated (gas phase, electronic energies; products apart; closed-shell steps only; from a machine-learned potential, ±0.5 kcal/mol)

barrier, reaction energy in kcal/mol
- CSCCC(Br)CC(C)=O → Br.CSCC/C=C/C(C)=O: 52.5, 20.0
- C#CCCCBr → Br.C#CCC=C: 60.6, 22.4
- CCC(Br)C(F)F → Br.C/C=C\C(F)F: 65.0, 21.5
- CCCCCBr → Br.C=CCCC: 57.4, 21.4
- BrCCCc1ccncc1 → Br.C=CCc1ccncc1: 60.0, 22.5
- COCCCC(Br)C(N)=O → Br.COCC/C=C/C(N)=O: 53.8, 19.3
- C=CCCC(Br)C=C → Br.C=C/C=C/CC=C: 48.0, 17.2
- NC(Br)CCBr → Br.C=CC(N)Br: 59.6, 22.5
- FCCCC(F)Br → Br.F/C=C\CCF: 55.7, 21.5
- C=C(C)CCCBr → Br.C=C1CCCC1: 74.2, 6.9
- OB(O)CCC(Br)C(F)(F)F → Br.OB(O)C/C=C/C(F)(F)F: 66.0, 21.2
- CC(=O)CCCBr → Br.C=CCC(C)=O: 57.9, 23.3
- CCC(Br)CF → Br.C/C=C\CF: 57.6, 23.3
- BrCCCc1cccs1 → Br.C=CCc1cccs1: 60.4, 23.0